Addition: 13 computed examples (gas phase, no zero-point energy; relative to separate molecules; closed-shell steps only)

(barrier, reaction energy; eV)
NC(=O)CBr.Oc1ccccc1>>NC(O)(CBr)Oc1ccccc1  1.27 ± 0.04  0.18 ± 0.04
C1=CCC=C1.N#CCCBr>>BrCC=C=NC1C=CCC1  1.73 ± 0.03  0.40 ± 0.03
O.O=C(O)CBr>>OC(O)(O)CBr  1.75 ± 0.02  -0.05 ± 0.02
BC.Nc1ccc(CBr)cc1>>CBC1C=C(N)CC=C1CBr  1.78 ± 0.04  -0.18 ± 0.03
COC(=O)CBr.O=CO>>CO/C(=C/Br)OC(O)O  1.97 ± 0.03  1.19 ± 0.03
CCO.CS(=O)(=O)CBr>>CCOS(C)(=O)(O)CBr  2.06 ± 0.03  1.91 ± 0.03
C=CN(C)C.O=CCBr>>CN(C)CCO/C=C/Br  2.13 ± 0.03  -0.04 ± 0.03
CC#CCBr.S>>C/C(S)=C\CBr  2.20 ± 0.02  -1.45 ± 0.02
BrCc1cccs1.c1ccoc1>>BrCC1(c2ccoc2)C=CCS1  2.68 ± 0.04  -0.17 ± 0.04
C=CO.NC(=O)CBr>>NC(CBr)OCC=O  2.81 ± 0.03  0.27 ± 0.02
C=CO.CS(=O)(=O)CBr>>C=S(=O)(CBr)OCCO  3.01 ± 0.03  1.54 ± 0.03
C=CC(=C)OC.CC(=O)CCBr>>C=C(OC)C(C)CC(=O)CCBr  3.51 ± 0.04  -0.97 ± 0.04
C=CC(=C)C.FCBr>>C=C[C@@H](C)C[C@@H](F)Br  3.62 ± 0.03  -0.98 ± 0.02